[R]C(C=C)OC(=O)CCCO ([3,3] sigmatropic shift): computed barriers for 5 substituents R (electronic energies, gas phase; lowest routes found; machine-learned potential, ±0.03 eV)

R = fluoro: C=CC(F)OC(=O)CCCO → O=C(CCCO)OC/C=C/F

| R | barrier (eV) | reaction energy (eV) |
|---|---|---|
| formyl | 2.02 | -0.17 |
| fluoro | 2.03 | +0.19 |
| chloromethyl | 1.99 | +0.06 |
| bromo | 2.01 | +0.06 |
| hydroxy | 1.83 | +0.18 |